Addition: 15 computed examples (electronic energies, gas phase; relative to separate molecules; closed-shell steps only; ±0.8 kcal/mol)

(barrier, reaction energy; kcal/mol)
O=CC1=C(S)C1.Oc1n[nH]s[nH]o1 → O=C[C@@]1(n2[nH]s[nH]oc2=O)C[C@H]1S: 25.7, -53.5
C=CN(C)CC.C[C@@H]1S[C@@H]1S → CCN(C)[C@@H](C)S[C@H]1S[C@H]1C: 14.3, -21.2
C/N=C(\Cl)C=N.Cl/C=C/C1CN1 → C=N[C@@](Cl)(C=N)[C@@H](CCl)[C@@H]1CN1: 38.0, -16.0
CN/C(C)=C\Cl.OC1(S)C=C1Br → C/N=C(/C)[C@@H](Cl)[C@@]1(Br)C[C@@]1(O)S: 40.8, -43.0
C=C1PC1CC.NC1=C(Cl)OC1 → CC[C@@H]1P[C@@]1(C)[C@@]1(Cl)OCC1=N: 22.7, -49.3
C1=COCCC1.C[C@@H]1C[Si@@H]1S → C[C@@H]1C[Si@@H]1S[C@H]1CCCCO1: 28.2, -20.2
COC(=O)CS.Oc1n[nH]nc1F → COC(O)(CS)Oc1n[nH]nc1F: 33.9, 1.7
C/C(N)=C\C=N.C=CC[SiH3] → CC(N)=C=CNC(C)C[SiH3]: 54.6, 0.0
CC(N)(N)CO.O/C=C/CCO → C[C@@](N)(CO)N[C@@H](CO)CCO: 72.0, -12.0
C1O[C@@H]2O[C@@H]2S1.C=CC=C=S → S=C/C=C\C[C@]12OCS[C@H]1O2: 55.7, -29.6
C=C(F)/C=N/C.ClC1N=CS1 → C=N[C@@H](C(=C)F)N1CS[C@@H]1Cl: 41.0, -12.0
C=NCF.O=c1ocns1 → O=C1OC(C/N=C\F)NS1: 42.6, -17.4
CSC.N=CC(O)=C=O → CSCC(=O)/C(O)=C\N: 40.4, -39.6
C#CCC(O)O.C/C=C(\Cl)CN → C=CC(Cl)(/C=C/CC(O)O)CN: 36.2, -35.0
C/N=C(/N)Cl.O=C=C1CSN1 → CN(C(=N)Cl)/C(O)=C1\CSN1: -2.9, -25.2